Lowest calculated barriers found (gas phase, no zero-point energy; reactants and products apart; closed-shell steps only; machine-learned potential)

reaction, barrier, reaction energy (kJ/mol)
N[C@@H]1N=N[C@H]1/C=C\O>>N/C=N/N=C/C=C\O  70 ± 2  -127 ± 2
N[C@@H]1N=N[C@H]1/C=C\O>>N#N.N/C=C\C=C/O  106 ± 9  -253 ± 2
N[C@@H]1N=N[C@H]1/C=C\O>>N#N.N/C=C/C=C\O  120 ± 9  -245 ± 2
N[C@@H]1N=N[C@H]1/C=C\O>>N[C@@H]1NN2[C@H]1[C@@H]2C=O  146 ± 2  66 ± 2
N[C@@H]1N=N[C@H]1/C=C\O>>N[C@H]1[C@H]2NN1[C@@H]2C=O  217 ± 2  140 ± 2
FCC=C=CCC1=CC1>>FC/C=C/C1CC12C=C2  205 ± 3  13 ± 3
FCC=C=CCC1=CC1>>FCCC1=CCC12C=C2  212 ± 3  -29 ± 3
FCC=C=CCC1=CC1>>C=C=C=CCC1=CC1.F  307 ± 3  78 ± 3
CO[C@@H](ON)[C@H](N)SC>>COC(C=N)ON.CS  226 ± 3  89 ± 3
CC#C[C@@H]1N=CCN[C@@H]1NO>>CC#C[C@@H]1N[C@H]2CN[C@@H]1N2O  243 ± 3  -16 ± 3
CC#C[C@@H]1N=CCN[C@@H]1NO>>CC#CC1N=CCNC1=N.O  264 ± 3  -136 ± 3
C=C(Cl)N(C)CC(C)=O>>C/C([O-])=C\[N+](C)=C(/C)Cl  188 ± 3  87 ± 3
C=C(Cl)N(C)CC(C)=O>>C=C(C)OC/C(Cl)=N/C  206 ± 3  21 ± 3
C=C(Cl)N(C)CC(C)=O>>C=C(C)O.C=NC(=C)Cl  260 ± 3  97 ± 3
C=C(Cl)N(C)CC(C)=O>>C=C(Cl)N(C)/C=C(\C)O  280 ± 3  42 ± 3
C=C(Cl)N(C)CC(C)=O>>C=C(O)CN(C)C(=C)Cl  298 ± 3  51 ± 3
C=C(Cl)N(C)CC(C)=O>>C=C1CN(C)C(Cl)CO1  305 ± 3  17 ± 3
C#CC[C@@H](O)[C@H](C)OC>>C=C=C.COC(C)C=O  206 ± 2  73 ± 2
C#CC[C@@H](O)[C@H](C)OC>>C#C/C=C/C(C)OC.O  288 ± 2  53 ± 2
C#CC[C@@H](O)[C@H](C)OC>>C=C1C[C@H]([C@H](C)OC)O1  325 ± 2  -33 ± 2
C#CC[C@@H](O)[C@H](C)OC>>C/C=C1/C[C@@H](O)[C@H](C)O1  348 ± 2  -159 ± 2
C#CC[C@@H](O)[C@H](C)OC>>C#CC.COC(C)C=O  386 ± 2  67 ± 2
C#CC[C@@H](O)[C@H](C)OC>>C#CCC=O.CCOC  425 ± 2  80 ± 2
CCC1=CC1S>>CC/C=C/C=S  179 ± 2  -143 ± 2
CCC1=CC1S>>C=C(C=S)CC  182 ± 2  -142 ± 2
CCC1=CC1S>>CC=C1C=C1.S  215 ± 2  122 ± 2
CCC1=CC1S>>CC/C=C\C=S  236 ± 2  -135 ± 2
NCC(N)SC#CF>>FC=C=S.N=CCN  112 ± 2  9 ± 2
NCC(N)SC#CF>>FC=C=S.N/C=C\N  166 ± 3  3 ± 2
Br[C@]12C[Si@H]1C2.C[C@@H]1ON2C[C@H]12>>C=C(Br)C[SiH-][O+]1[C@@H](C)[C@H]2CN21  28 ± 3  -25 ± 3
C=C=N/C=C(\C=C)CC>>C=C1CC=C(CC)C=N1  87 ± 3  -115 ± 3
C=C1COC(=C=N)C(C)SC1>>C=C1CSC(C)C(=O)C(=N)C1  117 ± 3  -158 ± 3
C=C1COC(=C=N)C(C)SC1>>C=C(C=S)CO/C(C=N)=C\C  217 ± 3  -3 ± 3
C=C1COC(=C=N)C(C)SC1>>C=CSCC(=C)COC#CN  275 ± 3  157 ± 3
C=C1COC(=C=N)C(C)SC1>>C=C(CO)CSC(C)=C=C=N  332 ± 3  41 ± 3
C[Si@@H]1O[C@H]1F>>C[SiH](F)C=O  143 ± 1  -167 ± 2
C[Si@@H]1O[C@H]1F>>C[Si]1=CO1.F  273 ± 1  178 ± 1
C[Si@@H]1O[C@H]1F>>C=[SiH]C(O)F  292 ± 1  154 ± 1